Computed reactions and barriers (electronic energies, gas phase; products apart, ions in contact; closed-shell steps only; machine-learned potential)

BrC/C([OH:1])=[O+:2]/[CH3:3] → BrCC([OH+:1][CH3:3])=[O:2] ([1,3] shift of a group): broken O2–C3; formed O1–C3; barrier 54.7 ± 0.4 kcal/mol, reaction energy 20.7 ± 0.4 kcal/mol

C/[O+]=[C:2](/[CH2:1]Br)[OH:3] → Br[CH3:1].C[O+]=[C:2]=[O:3] (loss of bromomethane): broken C1–C2, O3–H4; formed C1–H4; barrier 79.2 ± 0.5 kcal/mol, reaction energy 32.4 ± 0.4 kcal/mol

C/[O+]=C(/[CH2:1]Br)[OH:2] → CO/C(=[CH:1]/Br)[OH2+:2] ([1,3] hydrogen shift): broken C1–H3; formed O2–H3; barrier 90.6 ± 0.5 kcal/mol, reaction energy 45.5 ± 0.5 kcal/mol

B/[C:1](C[CH:2]=[O:3])=C(\N)C=[CH2:4] → B[C@:1]12C[C@H:2]1[O:3][CH2:4]C=C2N (rearrangement): formed C1–C2, O3–C4; barrier 31.7 ± 0.6 kcal/mol, reaction energy 14.0 ± 0.6 kcal/mol

B/C(=C(\N)C=[CH2:3])[CH2:1][CH:2]=O → BC(/C(N)=C\[CH2:3][CH:2]=O)=[CH2:1] ([1,5] shift of a group): broken C1–C2; formed C2–C3; barrier 41.7 ± 0.6 kcal/mol, reaction energy 9.5 ± 0.6 kcal/mol

N/C(C=[CH2:5])=C(\[BH2:1])[CH2:2][CH:3]=[O:4] → NC1=C[CH2:5][CH:3]=[O+:4][BH2-:1]C1=[CH2:2] (rearrangement): broken C2–C3; formed B1–O4, C3–C5; barrier 47.3 ± 2.1 kcal/mol, reaction energy -1.9 ± 0.6 kcal/mol

C=C/C(=[C:2](\CC=[O:3])[BH2:1])[NH2:4] → C=CC([CH:2]1CC=[O+:3][BH2-:1]1)=[NH:4] (rearrangement): broken N4–H5; formed B1–O3, C2–H5; barrier 48.8 ± 0.6 kcal/mol, reaction energy -10.0 ± 0.6 kcal/mol

B/C([CH2:1][CH:2]=[O:3])=[C:4](\N)C=C → BC1=[CH:1][CH2:2][O:3][C:4]1(N)C=C (rearrangement): broken C1–H5; formed C2–H5, O3–C4; barrier 54.0 ± 0.6 kcal/mol, reaction energy 6.4 ± 0.6 kcal/mol

CC[CH:1](N)/C(Cl)=C(/CCl)[S:2][CH3:3] → CC/[C:1](N)=C(/Cl)C(CCl)=[S:2].[CH4:3] (loss of methane): broken C1–H4, S2–C3; formed C3–H4; barrier 66.7 ± 0.8 kcal/mol, reaction energy 6.3 ± 0.8 kcal/mol

CC[CH:1]([NH2:2])/[C:3](Cl)=C(/CCl)SC → CC[CH:1]=[NH:2].CS/C(CCl)=[CH:3]/Cl (fragmentation): broken C1–C3, N2–H4; formed C3–H4; barrier 79.3 ± 0.8 kcal/mol, reaction energy 22.4 ± 0.8 kcal/mol

C[NH:1]/C(=C(/O)S)[OH:2] → C[NH2+:1]/C(=C(/O)S)[O-:2] ([1,3] hydrogen shift): broken O2–H3; formed N1–H3; barrier 37.2 ± 0.5 kcal/mol, reaction energy 16.1 ± 0.5 kcal/mol

CN/C(O)=[C:1](/O)[SH:2] → C/[NH+]=C(\O)[CH:1](O)[S-:2] ([1,2] hydrogen shift): broken S2–H3; formed C1–H3; barrier 43.8 ± 0.5 kcal/mol, reaction energy 8.5 ± 0.5 kcal/mol

CN/C(O)=[C:1](/[OH:2])[SH:3] → CNC(O)=[C:1]=[S:3].[OH2:2] (loss of water): broken C1–O2, S3–H4; formed O2–H4; barrier 46.8 ± 0.5 kcal/mol, reaction energy 27.4 ± 0.5 kcal/mol

C[NH:1]/C(O)=C(/O)[SH:2] → C/[N:1]=C(/O)C(O)=[S:2].[H:3][H:4] (loss of hydrogen): broken N1–H3, S2–H4; formed H3–H4; barrier 60.7 ± 0.5 kcal/mol, reaction energy 17.1 ± 0.5 kcal/mol

CN/C(O)=[C:1](/[OH:2])[SH:3] → CNC(O)=[C:1]=[O:2].[SH2:3] (loss of hydrogen sulfide): broken C1–S3, O2–H4; formed S3–H4; barrier 63.0 ± 0.5 kcal/mol, reaction energy 32.1 ± 0.5 kcal/mol

C[NH:1]/[C:2](=C(/O)S)[OH:3] → C[N:1]=[C:2]=C(O)S.[OH2:3] (loss of water): broken N1–H4, C2–O3; formed O3–H4; barrier 68.3 ± 0.5 kcal/mol, reaction energy 29.6 ± 0.5 kcal/mol